Calculated reactions and barriers (gas phase, no zero-point energy; relative to the pair in contact; products in contact; from a machine-learned potential)

reactant: [NH4+:2].c1csc(C2C[NH:1]2)c1
product: [NH3:2].c1csc(C2C[NH2+:1]2)c1
bonds: broken N2–H3; formed N1–H3
barrier: 1 ± 1 kcal/mol
reaction energy: -2 ± 1 kcal/mol

reactant: [NH4+:3].c1csc([CH:2]2N[CH2:1]2)c1
product: [NH3:3].c1csc(/[CH:2]=[NH+]/[CH3:1])c1
bonds: broken C1–C2, N3–H4; formed C1–H4
barrier: 52 ± 2 kcal/mol
reaction energy: -20 ± 1 kcal/mol

reactant: C#CC1C[NH:1]1.[NH4+:2]
product: C#CC1C[NH2+:1]1.[NH3:2]
bonds: broken N2–H3; formed N1–H3
barrier: 1 ± 1 kcal/mol
reaction energy: -1 ± 1 kcal/mol

reactant: C1NC1[C:1]#[CH:2].[NH4+:3]
product: C1NC1/[CH:1]=[CH:2]/[NH3+:3]
bonds: broken N3–H4; formed C1–H4, C2–N3
barrier: 61 ± 1 kcal/mol
reaction energy: -10 ± 1 kcal/mol